Computed reactions, easiest found (electronic energies, gas phase; reactants and products apart; closed-shell steps only)

# COP(=O)(CCC(C)C)OC
  COP1(O)(CCC(C)C)CO1   barrier 71 ± 1 kcal/mol, energy change 49 ± 1 kcal/mol
  COP1(O)(OC)CCC(C)C1   barrier 74 ± 1 kcal/mol, energy change 37 ± 1 kcal/mol
  COP1(O)(OC)CC1C(C)C   barrier 79 ± 1 kcal/mol, energy change 61 ± 1 kcal/mol
  C=CC.CCP(=O)(OC)OC   barrier 102 ± 2 kcal/mol, energy change 24 ± 1 kcal/mol  (loss of propene)
  CCC(C)CP(=O)(OC)OC   barrier 117 ± 1 kcal/mol, energy change 1 ± 1 kcal/mol

# C=C(Cl)C=O.CNOC1=CC1
  C=C(Cl)C(O)N(C)OC1=CC1   barrier 27 ± 1 kcal/mol, energy change -15 ± 1 kcal/mol  (addition)

# N=C1C2C=C2C(=S)N1N
  N#CC1C=C1/C([S-])=N/[NH3+]   barrier 34 ± 1 kcal/mol, energy change -5 ± 1 kcal/mol
  N=C1C2CC2=C([S-])[N+]1=N   barrier 52 ± 1 kcal/mol, energy change 13 ± 2 kcal/mol  ([1,5] hydrogen shift)
  N=C1N=C(SN)C2=CC12   barrier 73 ± 2 kcal/mol, energy change -3 ± 1 kcal/mol  ([1,3] shift of a group)
  N=C1N(N)[C@]2(S)C3=C[C@]132   barrier 91 ± 1 kcal/mol, energy change 53 ± 1 kcal/mol

# C=C(C)OC(=O)O
  CC(C)=O.O=C=O   barrier 31 ± 1 kcal/mol, energy change -18 ± 1 kcal/mol  (loss of carbon dioxide)
  C=C(C)O.O=C=O   barrier 42 ± 1 kcal/mol, energy change -7 ± 1 kcal/mol  (loss of carbon dioxide)
  C#CC.O=C(O)O   barrier 54 ± 1 kcal/mol, energy change 26 ± 1 kcal/mol
  CC(=O)CC(=O)O   barrier 56 ± 1 kcal/mol, energy change -11 ± 1 kcal/mol  ([1,3] shift of a group)
  C=C=C.O=C(O)O   barrier 57 ± 1 kcal/mol, energy change 28 ± 1 kcal/mol

# CC(=O)NCCP(C)C
  C/C(O)=N\CCP(C)C   barrier 46 ± 1 kcal/mol, energy change 13 ± 1 kcal/mol  ([1,3] hydrogen shift)
  C=CP(C)C.CC(=N)O   barrier 58 ± 1 kcal/mol, energy change 31 ± 1 kcal/mol
  C=C(O)NCCP(C)C   barrier 67 ± 1 kcal/mol, energy change 25 ± 1 kcal/mol  ([1,3] hydrogen shift)
  C=C=O.CP(C)CCN   barrier 75 ± 1 kcal/mol, energy change 43 ± 1 kcal/mol  (loss of ketene)
  C.CP(C)CCN=C=O   barrier 86 ± 1 kcal/mol, energy change 16 ± 1 kcal/mol  (loss of methane)
  C=CP(C)C.CC(N)=O   barrier 87 ± 1 kcal/mol, energy change 20 ± 1 kcal/mol
  CCN(C(C)=O)P(C)C   barrier 99 ± 1 kcal/mol, energy change -4 ± 1 kcal/mol
  C=NC(C)=O.CP(C)C   barrier 99 ± 1 kcal/mol, energy change 32 ± 1 kcal/mol
  C=N.CC(=O)CP(C)C   barrier 108 ± 1 kcal/mol, energy change 35 ± 1 kcal/mol

# Fc1ccc(CCc2ccccc2)cc1
  C=C1C=CC=C[C@H]1[C@@H]1C=C(F)C=CC1=C   barrier 67 ± 1 kcal/mol, energy change 61 ± 1 kcal/mol  ([3,3] sigmatropic shift)